Computed reactions and their energies (gas phase, electronic energies; products apart; closed-shell steps only; ±0.6 kcal/mol)

CC(C)(N)C(CCl)OS
- C=C(OS)C(C)(C)N.Cl: reaction energy 16 kcal/mol
- CC(C)=C(CCl)OS.N: reaction energy 16 kcal/mol